Computed barriers and reaction energies (gas phase, no zero-point energy; products apart; closed-shell steps only; from a machine-learned potential)

CNN[C@H]1CCC[C@@H:1]1[CH:2](F)[F:3]>>CNNC1CCC/[C:1]1=[CH:2]\F.[FH:3]
broken C1-H4, C2-F3; formed F3-H4
Ea = 65.8 ± 0.8 kcal/mol, ΔE +23.5 ± 0.8 kcal/mol

CN[NH:1][C@@H:2]1[C@@H](C(F)F)CC[CH2:3]1>>CN/[N:1]=[CH:2]/C(CC[CH3:3])C(F)F
broken N1-H4, C2-C3; formed C3-H4
Ea = 100.4 ± 0.8 kcal/mol, ΔE +5.8 ± 0.8 kcal/mol

CNN[C@H:1]1[CH2:2]CC[C@@H:3]1C(F)F>>CNN/[CH:1]=[C:3](/CC[CH3:2])C(F)F
broken C1-C2, C3-H4; formed C2-H4
Ea = 111.0 ± 2.1 kcal/mol, ΔE +16.4 ± 0.8 kcal/mol

CN[NH:1][C@@H:2]1[C@@H](C(F)F)CC[CH2:3]1>>CN/[N:1]=[CH:2]\C(CC[CH3:3])C(F)F
broken N1-H4, C2-C3; formed C3-H4
Ea = 112.1 ± 0.8 kcal/mol, ΔE +6.5 ± 0.8 kcal/mol